[1,3] hydrogen shift, calculated reaction energy and barrier (gas phase, electronic energies; closed-shell steps only)

(reaction energy, barrier; kJ/mol)
N#CC(N)(CC1CCC1)C(N)=O>>N#CC(N)(CC1CCC1)C(=N)O  58 ± 4  208 ± 4
C/N=N/CC#N>>CN/N=C/C#N  -12 ± 2  245 ± 2
C/N=N/Cc1cccs1>>C/N=N/C=C1/CC=CS1  57 ± 3  371 ± 3
C=C1NCN=C1C>>C=C1NCNC1=C  55 ± 2  319 ± 2
N#CC(N)(S)CCl>>N#CC([NH3+])([S-])CCl  76 ± 2  125 ± 2
C/N=N/CCOC>>CN/N=C/COC  1 ± 2  276 ± 2
C=C(N)/C(=C/C)CNC>>C/C=C(\CNC)C(C)=N  -20 ± 3  252 ± 3
CC(=O)NCC(N)(C#N)OC(F)(F)F>>C/C(O)=N\CC(N)(C#N)OC(F)(F)F  67 ± 4  214 ± 4
C1=CCCPC=1>>C1=CCCP=C1  -154 ± 2  264 ± 9
CS(=O)CC(N)C#N>>C[S+](O)[CH-]C(N)C#N  119 ± 2  216 ± 2